Computed reactant, transition state and product (gas phase, no zero-point energy; from a machine-learned potential, ±3 kJ/mol)

COCC1=C(O)NC1C → C=C1C(=O)NC1C.CO (loss of methanol)

20
reactant, positions in Å
C -1.47 -1.61 1.30
O -1.10 -0.42 1.96
C -1.05 0.69 1.06
C 0.19 0.62 0.25
C 1.40 0.09 0.49
O 1.97 -0.66 1.43
N 2.09 0.61 -0.63
C 0.75 1.17 -1.05
C 0.22 0.58 -2.34
H -0.78 -1.86 0.49
H -1.45 -2.41 2.04
H -2.48 -1.53 0.89
H -1.09 1.58 1.69
H -1.95 0.69 0.43
H 1.29 -0.83 2.10
H 2.45 -0.09 -1.26
H 0.81 2.26 -1.11
H -0.80 0.92 -2.53
H 0.20 -0.51 -2.27
H 0.83 0.87 -3.19

20
transition state, 119 kJ/mol above the reactant
C -1.21 -1.67 0.90
O -0.86 -0.64 1.83
C -0.94 0.92 1.16
C 0.22 1.06 0.35
C 1.37 0.36 0.67
O 1.59 -0.47 1.60
N 2.06 0.64 -0.52
C 0.76 1.20 -1.07
C 0.16 0.35 -2.17
H -0.78 -1.45 -0.07
H -0.82 -2.61 1.27
H -2.29 -1.71 0.84
H -0.92 1.38 2.14
H -1.92 0.98 0.70
H 0.24 -0.66 1.91
H 2.47 -0.14 -1.01
H 0.89 2.22 -1.41
H -0.85 0.68 -2.40
H 0.12 -0.70 -1.87
H 0.75 0.43 -3.08

20
product, -86 kJ/mol relative to the reactant
C -1.16 -2.18 2.26
O -0.67 -1.00 2.84
C -1.14 1.13 0.36
C 0.06 0.91 -0.16
C 1.26 0.11 0.26
O 1.60 -0.57 1.20
N 1.90 0.45 -0.90
C 0.82 1.31 -1.42
C 0.23 0.89 -2.75
H -1.33 -2.07 1.18
H -0.49 -3.03 2.41
H -2.11 -2.41 2.73
H -1.41 0.67 1.30
H -1.86 1.76 -0.15
H 0.19 -0.82 2.44
H 2.85 0.31 -1.20
H 1.09 2.37 -1.43
H -0.66 1.48 -2.96
H -0.05 -0.16 -2.72
H 0.94 1.04 -3.55

Changing bonds at start, saddle and product (Å; atoms numbered as listed): O2–C3 1.43, 1.70, 3.30; O6–H15 0.97, 1.40, 1.89; O2–H15 2.43, 1.10, 0.97


C[C@@]1(F)CO[C@@H]1C=O → C=C(F)CO/C=C/O

15
reactant, positions in Å
C -0.85 1.17 1.12
C -0.50 0.04 0.20
F -1.11 -1.12 0.64
C -0.67 0.27 -1.31
O 0.76 0.23 -1.50
C 0.99 -0.15 -0.14
C 1.47 -1.58 -0.01
O 2.05 -1.98 0.97
H -1.93 1.30 1.15
H -0.50 0.95 2.13
H -0.39 2.09 0.77
H -1.10 1.22 -1.61
H -1.18 -0.56 -1.81
H 1.68 0.51 0.38
H 1.24 -2.23 -0.87

15
transition state, 253 kJ/mol above the reactant
C -1.52 0.36 -0.13
C -0.35 -0.19 -0.67
F -0.43 -1.51 -0.92
C 0.92 0.38 -1.28
O 1.91 0.01 -0.32
C 1.08 0.16 0.79
C 0.50 -0.83 1.53
O -0.60 -0.50 2.13
H -1.59 1.44 -0.13
H -1.26 -0.02 1.17
H -2.44 -0.18 -0.34
H 1.15 -0.07 -2.25
H 0.84 1.46 -1.37
H 0.83 1.19 1.03
H 0.78 -1.88 1.42

15
product, 56 kJ/mol relative to the reactant
C -1.76 0.35 -1.46
C -0.58 -0.27 -1.44
F -0.51 -1.59 -1.62
C 0.76 0.36 -1.23
O 1.44 -0.18 -0.11
C 0.85 0.14 1.08
C 0.58 -0.82 1.97
O 0.09 -0.61 3.23
H -1.80 1.41 -1.30
H -0.03 0.33 3.37
H -2.67 -0.20 -1.64
H 1.40 0.15 -2.09
H 0.63 1.44 -1.13
H 0.66 1.19 1.27
H 0.75 -1.86 1.76

Bond lengths, start to saddle to product (Å; atoms in order): C1–H10 1.09, 1.39, 5.13; C2–C6 1.54, 2.07, 2.92; O8–H10 4.05, 1.26, 0.96


C=C=C(C)/N=C(/CN)OC → C=C(C)/C(C)=N\C(=O)CN ([1,5] shift of a group)

22
reactant, positions in Å
C 0.20 2.10 -2.29
C -0.30 1.09 -1.62
C -0.84 0.11 -0.94
C -1.78 -0.88 -1.56
N -0.70 -0.01 0.46
C 0.40 -0.09 1.09
C 0.41 -0.04 2.59
N -0.82 0.52 3.12
O 1.66 -0.26 0.64
C 1.90 -0.88 -0.62
H 1.15 2.02 -2.80
H -0.32 3.05 -2.36
H -1.93 -0.67 -2.62
H -2.74 -0.85 -1.05
H -1.39 -1.90 -1.45
H 1.27 0.57 2.88
H 0.62 -1.06 2.93
H -1.03 0.12 4.02
H -1.57 0.30 2.49
H 2.87 -1.35 -0.53
H 1.91 -0.14 -1.42
H 1.14 -1.63 -0.83

22
transition state, 209 kJ/mol above the reactant
C 0.69 1.64 -2.32
C 0.18 0.76 -1.49
C -0.85 0.20 -0.79
C -2.01 -0.38 -1.54
N -0.85 0.00 0.55
C 0.31 0.15 1.16
C 0.37 -0.20 2.63
N -0.91 0.01 3.27
O 1.40 0.47 0.59
C 1.78 -0.67 -0.94
H 1.63 1.47 -2.83
H 0.22 2.60 -2.47
H -2.03 -0.06 -2.58
H -2.93 -0.08 -1.05
H -1.97 -1.47 -1.51
H 1.13 0.44 3.09
H 0.75 -1.23 2.68
H -0.95 -0.48 4.16
H -1.64 -0.36 2.68
H 2.75 -0.61 -0.48
H 1.83 -0.52 -2.01
H 1.20 -1.54 -0.66

22
product, -153 kJ/mol relative to the reactant
C 0.32 0.07 -2.84
C 0.46 0.03 -1.51
C -0.70 0.41 -0.65
C -2.05 0.55 -1.30
N -0.65 0.61 0.61
C 0.45 0.73 1.44
C 0.51 -0.31 2.54
N -0.79 -0.51 3.16
O 1.24 1.65 1.37
C 1.76 -0.39 -0.89
H 1.15 -0.19 -3.48
H -0.60 0.36 -3.32
H -2.05 1.40 -1.98
H -2.79 0.72 -0.52
H -2.31 -0.34 -1.87
H 1.22 0.05 3.28
H 0.93 -1.22 2.09
H -0.77 -1.31 3.77
H -1.49 -0.68 2.45
H 2.28 0.46 -0.45
H 2.39 -0.83 -1.65
H 1.60 -1.13 -0.11

Bond lengths, start to saddle to product (Å; atoms in order): O9–C10 1.43, 1.94, 3.08; C2–C10 3.12, 2.22, 1.50